Easiest reactions found, calculated (gas phase, electronic energies; relative to separate molecules; products apart, ions in contact; closed-shell steps only; from a machine-learned potential)

C/C(=[O+]\C(C)(C)C)C(C)Cl

| product | reaction energy (kcal/mol) | barrier (kcal/mol) |
|---|---|---|
| C=C/C(C)=[O+]/C(C)(C)C.Cl | 8.7 ± 0.7 | 55.3 ± 0.7 |
| C/C=[O+]/C(C)(C)C.C=CCl | 20.9 ± 0.7 | 55.9 ± 0.7 |

CC/C(=N\OC(C)N)NP

| product | reaction energy (kcal/mol) | barrier (kcal/mol) |
|---|---|---|
| CC/C(N[O-])=[NH+]/P.CC=N | 34.3 ± 0.7 | 36.1 ± 0.7 |
| CC/C(=N\O)NP.CC=N | 19.9 ± 0.7 | 55.0 ± 0.7 |

CC1([SiH3])CNC2(CC2)C1

| product | reaction energy (kcal/mol) | barrier (kcal/mol) |
|---|---|---|
| CC1([SiH3])[CH-]C2(CC2)[NH2+]C1 | 70.8 ± 0.6 | 78.7 ± 0.6 |
| C=NC1(CC(C)[SiH3])CC1 | 11.7 ± 0.6 | 102.1 ± 0.7 |
| CC(C)([SiH3])CN=C1CC1 | 20.1 ± 0.6 | 108.0 ± 0.6 |

N#C[C@@]1(N)CN2C[C@@H]2O1

| product | reaction energy (kcal/mol) | barrier (kcal/mol) |
|---|---|---|
| CC1=NCC(N)(C#N)O1 | -38.9 ± 0.6 | 52.3 ± 2.1 |
| N#CC(=N)CN1CC1O | 3.4 ± 0.7 | 58.8 ± 0.7 |
| N#CC1(N)C[NH+]2[CH-]C2O1 | 47.4 ± 0.6 | 65.7 ± 0.6 |
| N.N#CC1=CN2CC2O1 | 14.5 ± 0.6 | 71.1 ± 0.6 |

CN1[C@@H]2C[C@@]21C(=O)Cl

| product | reaction energy (kcal/mol) | barrier (kcal/mol) |
|---|---|---|
| C/N=C/CC(Cl)=C=O | -22.3 ± 0.6 | 29.3 ± 0.6 |
| C=C(/C=N\C)C(=O)Cl | -36.5 ± 0.6 | 34.7 ± 0.6 |
| C/N=C\CC(Cl)=C=O | -18.5 ± 0.6 | 36.9 ± 0.6 |
| C=C/C(=N\C)C(=O)Cl | -36.1 ± 0.6 | 37.8 ± 0.6 |

CCC1=C(C)OCC/C1=C\F

| product | reaction energy (kcal/mol) | barrier (kcal/mol) |
|---|---|---|
| CCC1=C2CCO[C@@]1(C)[C@H]2F | 54.9 ± 0.8 | 72.4 ± 0.8 |
| C=C/C(=C\F)C(CC)C(C)=O | 4.6 ± 0.8 | 78.5 ± 0.8 |
| C=C=C(CC)/C(=C/F)CCO | 32.7 ± 0.8 | 80.9 ± 0.8 |

C=C=C/C(=C\C)C(=C)N([SiH3])S

| product | reaction energy (kcal/mol) | barrier (kcal/mol) |
|---|---|---|
| C=C/C=C(\C=C)C(=C)N([SiH3])S | -13.1 ± 0.8 | 32.4 ± 0.8 |
| C=C1C=C(C(=C)N([SiH3])S)C1C | -6.4 ± 0.8 | 38.7 ± 0.8 |

C1SC1N1CO1.C[C@@H]1O[C@]1(N)F

| product | reaction energy (kcal/mol) | barrier (kcal/mol) |
|---|---|---|
| C[C@H](O[C@H](CS)N1CO1)C(=N)F | -30.8 ± 0.8 | 51.5 ± 0.8 |

C=C(CO)C(=C)/C(C)=C1/NS1

| product | reaction energy (kcal/mol) | barrier (kcal/mol) |
|---|---|---|
| C=C(CO)C1=C(C)C(=N)SC1 | -54.4 ± 0.8 | 16.9 ± 2.1 |
| C=C(CO)C(=C)C(C)=C=[NH+][S-] | 7.6 ± 0.8 | 30.2 ± 0.8 |
| C=C(CO)C(=C)/C(C)=C1/[N-][SH+]1 | 23.3 ± 0.8 | 51.8 ± 0.8 |

CCC1=CCC1(F)CC

| product | reaction energy (kcal/mol) | barrier (kcal/mol) |
|---|---|---|
| C=C/C(CC)=C(/F)CC | -6.3 ± 0.6 | 34.5 ± 0.6 |
| C#CCC.C=C(F)CC | 32.3 ± 0.6 | 84.1 ± 2.1 |
| CC=C=CCC(F)CC | 7.7 ± 0.6 | 103.8 ± 0.6 |

C=C(C=C(C)C)ON

| product | reaction energy (kcal/mol) | barrier (kcal/mol) |
|---|---|---|
| C=C(C)/C=C(\C)ON | 2.1 ± 0.6 | 41.0 ± 0.6 |
| C#CC=C(C)C.[NH3+][O-] | 53.5 ± 0.6 | 57.5 ± 0.6 |
| C=C=CC(C)C.N=O | 42.1 ± 0.6 | 62.7 ± 0.6 |

CON1C(=O)N[C@@H](F)[C@H]1CO

| product | reaction energy (kcal/mol) | barrier (kcal/mol) |
|---|---|---|
| CON1C(=O)N=CC1CO.F | 19.9 ± 0.8 | 55.3 ± 0.8 |
| CON1C(O)=N[C@@H](F)[C@H]1CO | 17.3 ± 0.8 | 59.6 ± 0.8 |
| C=C1C(F)NC(=O)N1OC.O | 10.6 ± 0.8 | 75.6 ± 0.8 |
| CON[C@H](CO)[C@H](F)N=C=O | 18.9 ± 0.8 | 80.5 ± 0.8 |
| CON(C=O)C(CO)C(=N)F | 20.7 ± 0.8 | 104.3 ± 0.8 |